Isomers, calculated energies in kJ/mol (electronic energies, gas phase; best shapes found; ±3 kJ/mol)

| isomer | energy |
|---|---|
| ONN(Br)N1C(=S)N1C(O)F | 0 |
| ONN(Br)N1S/C1=N\COF | 286 |
| ON/[N+](Br)=N\C([S-])=N\COF | 293 |
| ONN(Br)N1C(=S)N1COF | 357 |